Lowest calculated barriers found (gas phase, no zero-point energy; reactants and products apart)

Start: CB/C=C(/N)O

| product | barrier (kJ/mol) | reaction energy (kJ/mol) | kind |
|---|---|---|---|
| CBCC(N)=O | 168 ± 2 | -26 ± 2 | [1,3] hydrogen shift |

---

Start: Nc1ccccc1.O=C1C=CC(=O)C(O)=C1

| product | barrier (kJ/mol) | reaction energy (kJ/mol) | kind |
|---|---|---|---|
| N=C1C=CC=C[C@H]1[C@H]1CC(=O)C(O)=CC1=O | 132 ± 5 | 31 ± 5 | addition |
| NC1=CC[C@H]([C@H]2C(=O)C=CC(=O)C2=O)C=C1 | 207 ± 5 | 73 ± 5 | addition |

---

Start: CS(=O)C1=CC(=O)C=CC1=O.NN

| product | barrier (kJ/mol) | reaction energy (kJ/mol) | kind |
|---|---|---|---|
| CS(=O)C1=C([O-])C=CC(=O)C1[NH2+]N | 24 ± 4 | -8 ± 4 | addition |

---

Start: C=C1OCCC1=C(O)O

| product | barrier (kJ/mol) | reaction energy (kJ/mol) | kind |
|---|---|---|---|
| CC1=C(C(=O)O)CCO1 | 47 ± 2 | -118 ± 2 | [1,5] hydrogen shift |
| C=C1OCCC1=C=O.O | 213 ± 2 | 71 ± 2 | loss of water |
| C=C=C(CCO)C(=O)O | 229 ± 2 | 18 ± 2 |  |
| OC1(O)CC2=C1CCO2 | 245 ± 2 | 120 ± 2 | ring closure (ring of 4) |
| C=C(OC)C(=C)C(=O)O | 354 ± 2 | -8 ± 2 |  |